Computed reactions, easiest found (electronic energies, gas phase; products apart, ions in contact; closed-shell steps only; from a machine-learned potential)

reaction, barrier, reaction energy (kJ/mol)
C[C+](Cl)CCO>>CC1(Cl)CC[OH+]1  18 ± 2  -3 ± 2
C[C+](Cl)CCO>>C=C(Cl)CC[OH2+]  37 ± 2  -12 ± 2
C[C+](Cl)CCO>>C=C(C)Cl.C=[OH+]  71 ± 2  63 ± 2
C[C+](Cl)CCO>>CC(Cl)CC=[OH+]  83 ± 2  -61 ± 2
C[C+](Cl)CCO>>ClC1CC[OH+]C1  109 ± 2  -50 ± 2
C[C+](Cl)CCO>>C/C(Cl)=C\C[OH2+]  112 ± 2  6 ± 2
CC(O)CC#CF>>C=C=CF.CC=O  181 ± 2  17 ± 2
CC(O)CC#CF>>C=C=CF.C=CO  231 ± 2  56 ± 2
CC(O)CC#CF>>CC1C/C1=C(/O)F  262 ± 2  -64 ± 2
CC(O)CC#CF>>C/C=C/C#CF.O  284 ± 2  52 ± 2
CC(O)CC#CF>>C=CCC#CF.O  305 ± 2  71 ± 2
CC(O)CC#CF>>CC#CF.CC=O  379 ± 2  59 ± 2
CC(O)CC#CF>>C.O=CCC#CF  381 ± 2  62 ± 2
CC(=O)C1(C)C=CSCC1>>C=C.CC(=O)/C(C)=C\C=S  254 ± 3  184 ± 3
CC(=O)C1(C)C=CSCC1>>C[C@@]12CCS[C@@H](CC1=O)C2  268 ± 9  -57 ± 3
CC(=O)C1(C)C=CSCC1>>C=C(O)C1(C)C=CSCC1  294 ± 3  48 ± 3
CC(=O)C1(C)C=CSCC1>>C=CC(C)(/C=C\S)C(C)=O  320 ± 9  111 ± 3
CC(=O)C1(C)C=CSCC1>>C=CC(C)(CC=S)C(C)=O  321 ± 3  101 ± 3
O=CCOCC1=C(O)S1>>O=CCOCC([S-])=C=[OH+]  80 ± 3  67 ± 3
O=CCOCC1=C(O)S1>>O=C1SC1CO/C=C\O  111 ± 3  -138 ± 3
O=CCOCC1=C(O)S1>>C=C1SC1=O.O=CCO  137 ± 3  -84 ± 3